Easiest reactions found, calculated (gas phase, no zero-point energy; reactants and products apart; from a machine-learned potential)

C=P.NCc1cccs1
1. NC[C@@]12C=C[C@@H](CP1)S2; reaction energy -19 ± 1 kcal/mol   barrier 14 ± 1 kcal/mol
2. N/C=C1/SC=CC1CP; reaction energy -10 ± 1 kcal/mol   barrier 28 ± 1 kcal/mol
3. C=PC1(CN)CC=CS1; reaction energy -6 ± 1 kcal/mol   barrier 53 ± 2 kcal/mol


C#C/C=C\C=O.CBC
1. C#CCC(C=O)B(C)C; reaction energy -31 ± 1 kcal/mol   barrier 9 ± 1 kcal/mol
2. C=C=CC(C=O)B(C)C; reaction energy -33 ± 1 kcal/mol   barrier 37 ± 1 kcal/mol
3. CB(C)C=C=CCC=O; reaction energy -38 ± 1 kcal/mol   barrier 45 ± 1 kcal/mol


C#N.O=C/C=C/c1ccc(Cl)cc1
1. N=CC(C=C=O)c1ccc(Cl)cc1; reaction energy -3 ± 1 kcal/mol   barrier 50 ± 1 kcal/mol


COC1(O)C(C)=C(C)N1CO
1. COC(=O)/C(C)=C(/C)NCO; reaction energy -37 ± 1 kcal/mol   barrier 27 ± 1 kcal/mol
2. C=O.COC1(O)NC(C)=C1C; reaction energy 21 ± 1 kcal/mol   barrier 48 ± 1 kcal/mol
3. [CH2-]C1=C(C)C(O)(OC)[NH+]1CO; reaction energy 40 ± 1 kcal/mol   barrier 77 ± 1 kcal/mol